Addition, calculated (electronic energies, gas phase; relative to separate molecules; closed-shell steps only)

barrier, reaction energy in kJ/mol
C=NC=C=NN.SC1=CSC1 | C=N/C=C(/[N-]N)C1SCC1=[SH+] | 90 ± 3 | 8 ± 9
C=CCC1=CNO1.SC1=NCC1 | SC1(CCCC2=CNO2)CC=N1 | 153 ± 4 | -93 ± 4
Cl/C=C1\CN1.N#C[C@H]1O[C@H]1F | N=C([C@@H](Cl)C1=CN1)[C@H]1O[C@H]1F | 192 ± 3 | 56 ± 3
C=C=C=C.O=C=NC=O | CC#CCC(=O)N=C=O | 215 ± 3 | -167 ± 3
NCOC(N)O.O/N=C/CSS | N[C@H](O)OCN[C@H](CSS)NO | 215 ± 4 | -22 ± 4
N#CCCCN.NCCC1CN1 | N=C(CCCN)NCCC1CN1 | 236 ± 4 | -47 ± 4
CC1(Cl)C=CO1.OC1=C(S)C1 | C[C@]1(Cl)OC[C@@H]1SC1=C(O)C1 | 255 ± 3 | -133 ± 3